Isomers, calculated energies in kJ/mol (gas phase, no zero-point energy; best shapes found; ±3 kJ/mol)

Nc1ccc(C(N)(O)CC=O)cc1 < NC1=C[C@H]2OC=C[C@](N)(O)[C@@H]2C=C1 < NC1=C[C@H]2O[C@@H]3C[C@](N)(O)C2=C[C@H]13
0, 124, 312

CC(N)(O)C(N)=O < CC(N)(O)C(=N)O < C[C@]1(O)N[C@]1(N)O
0, 64, 161